Lowest calculated barriers found (gas phase, electronic energies; products apart, ions in contact; closed-shell steps only)

From CSC=C=CCl

| product | reaction energy (kJ/mol) | barrier (kJ/mol) |
|---|---|---|
| C#CCCl.C=S | 128 ± 2 | 205 ± 2 |
| C#CC(Cl)SC | 22 ± 2 | 213 ± 9 |
| C/C(C=S)=C\Cl | -90 ± 2 | 296 ± 2 |

From C=C(O)C(=C=O)C=O

| product | reaction energy (kJ/mol) | barrier (kJ/mol) |
|---|---|---|
| O=CC1=C(O)CC1=O | -16 ± 1 | 109 ± 1 |
| O=C=C1C(=O)CC1O | 20 ± 1 | 219 ± 2 |
| CC(=O)C(=C=O)C=O | -58 ± 1 | 222 ± 1 |
| O=C1C2=COCC12O | 233 ± 1 | 286 ± 1 |

From C#CCC1(C(C)C)CCC1

| product | reaction energy (kJ/mol) | barrier (kJ/mol) |
|---|---|---|
| C=C=C.CC(C)C1=CCC1 | 107 ± 2 | 258 ± 2 |
| C#CCC(=C)C(C)C.C=C | 94 ± 2 | 280 ± 9 |
| C=C1CC(C)C2(CCC2)C1 | -122 ± 2 | 336 ± 2 |
| C=C1C[C@@]2(C(C)C)CC[C@@H]12 | -36 ± 2 | 364 ± 9 |

From CN1[C@@H](O)CN(N)C[C@@H]1O

| product | reaction energy (kJ/mol) | barrier (kJ/mol) |
|---|---|---|
| CNC(O)CN(N)CC=O | 69 ± 3 | 188 ± 3 |
| CN(N)CC(O)N(C)C=O | -6 ± 3 | 349 ± 3 |

From S=COC1CO1

| product | reaction energy (kJ/mol) | barrier (kJ/mol) |
|---|---|---|
| O=CCSC=O | -134 ± 2 | 104 ± 2 |
| C=COSC=O | -18 ± 2 | 198 ± 9 |
| O=CCOC=S | -79 ± 2 | 204 ± 2 |
| C1OS[C@@H]2O[C@H]12 | 37 ± 2 | 319 ± 2 |

From C#C/C=C(/N=O)N(C)C

| product | reaction energy (kJ/mol) | barrier (kJ/mol) |
|---|---|---|
| C[N+]1(C)C=C=C/C1=N/[O-] | 131 ± 3 | 145 ± 3 |
| CN1CC=C=CC1N=O | 57 ± 3 | 333 ± 9 |
| C#C/C=C/N=O.C=NC | 80 ± 3 | 333 ± 9 |

From C=NSCC(N)=S

| product | reaction energy (kJ/mol) | barrier (kJ/mol) |
|---|---|---|
| C=C(N)SCN=S | 139 ± 9 | 140 ± 2 |
| C=NSCC(=N)S | 51 ± 2 | 171 ± 2 |
| C=N.NC(=S)C=S | 69 ± 2 | 213 ± 2 |
| C=NS/C=C(\N)S | 66 ± 2 | 228 ± 2 |
| CN1SCC(=N)S1 | 44 ± 2 | 263 ± 2 |

From C=C(CCBr)C(N)=O

| product | reaction energy (kJ/mol) | barrier (kJ/mol) |
|---|---|---|
| C=C1CCOC1=[NH2+].[Br-] | 159 ± 2 | 162 ± 2 |
| C=C(CCBr)C(=N)O | 51 ± 2 | 193 ± 2 |
| NC1=C(CCBr)CO1 | 165 ± 2 | 260 ± 2 |
| CC1(CCBr)NC1=O | 135 ± 2 | 303 ± 2 |
| C=CCCBr.N=C=O | 81 ± 2 | 335 ± 2 |

From CC1=COC=C=N1

| product | reaction energy (kJ/mol) | barrier (kJ/mol) |
|---|---|---|
| C#C/N=C(/C)C=O | -85 ± 2 | 86 ± 2 |
| C#CC.N#CC=O | -50 ± 2 | 161 ± 2 |
| CC1=COC1C#N | -131 ± 2 | 168 ± 9 |
| C[C@@]12C3=CO[C@@H]1N32 | 183 ± 2 | 239 ± 2 |
| C#C/N=C\C.[C-]#[O+] | -82 ± 2 | 263 ± 2 |
| CC1=NC2=COC21 | 123 ± 2 | 264 ± 9 |
| CC1=NC#COC1 | 169 ± 2 | 340 ± 2 |

From C/N=C1\SN(O)P1C

| product | reaction energy (kJ/mol) | barrier (kJ/mol) |
|---|---|---|
| C/P=N/O.CN=C=S | 13 ± 2 | 162 ± 9 |

From COC1(C)CC#[N+][C-]1C#N

| product | reaction energy (kJ/mol) | barrier (kJ/mol) |
|---|---|---|
| C=C=N/C(C#N)=C(/C)OC | -172 ± 9 | 80 ± 9 |
| CO[C@]12C[C@H](C1)N=C2C#N | -180 ± 9 | 124 ± 9 |
| [C-]#[N+][C@@]1(C#N)C[C@@]1(C)OC | -138 ± 9 | 130 ± 9 |
| CC1=C(C#N)[N+]#CC1.C[O-] | 113 ± 9 | 151 ± 9 |

From C=C(C1=C([SiH3])NNC1)C(N)N

| product | reaction energy (kJ/mol) | barrier (kJ/mol) |
|---|---|---|
| NC(N)/C(C[SiH3])=C1/[C]NNC1 | 104 ± 3 | 206 ± 3 |
| C=C(C(N)N)C(C=N)C(=N)[SiH3] | -41 ± 3 | 241 ± 9 |
| C=C=C1CNNC1[SiH3].N=CN | 134 ± 3 | 245 ± 3 |
| C=C(C=N)C1=C([SiH3])NNC1.N | 45 ± 3 | 247 ± 3 |
| C=C(C1=C([SiH3])[NH2+]N[CH-]1)C(N)N | 201 ± 3 | 293 ± 3 |